Calculated reactions (gas phase, no zero-point energy; closed-shell steps only; ±0.6 kcal/mol)

Start: C=C1NCC(Br)CC1=O

| product | barrier (kcal/mol) | kind |
|---|---|---|
| CC1=NCC(Br)CC1=O | 63.4 | [1,3] hydrogen shift |
| C=C1NCC(Br)C=C1O | 68.3 | [1,3] hydrogen shift |
| C=C(Br)CNC(C)=C=O | 73.3 |  |
| C=C1[NH2+]C[C-](Br)CC1=O | 74.4 | hydrogen shift |
| C=C(Br)CNC(=C)C=O | 87.5 |  |

* * *

Start: CSC(S)PC[SiH3]

| product | barrier (kcal/mol) | kind |
|---|---|---|
| CS.[SiH3]CPC=S | 38.7 | loss of methanethiol |
| CSC1PC[SiH2]S1.[H][H] | 48.9 | loss of hydrogen |
| CS.[SiH3]C/P=C\S | 59.4 | loss of methanethiol |
| CS.[SiH3]C/P=C/S | 63.0 | loss of methanethiol |
| CSC(C[SiH3])PS | 64.8 |  |
| CSC=S.[SiH3]CP | 66.2 |  |